[3,3] sigmatropic shift: 15 computed examples (electronic energies, gas phase; closed-shell steps only; from a machine-learned potential)

(reaction energy, barrier; kJ/mol)
C=N[C@H]1NCC[C@]1(C#N)C=S | S=CC1=C=NC/N=C\NCC1 | 34 ± 3 | 89 ± 3
C=CCOC(=S)CC=O | C=CCSC(=O)CC=O | -53 ± 3 | 130 ± 3
C#CCOC(=S)CCC#N | C=C=CSC(=O)CCC#N | -66 ± 3 | 134 ± 3
FCC(=S)OCc1ccc(Cl)cc1 | C=C1C=CC(Cl)=CC1SC(=O)CF | 67 ± 4 | 165 ± 4
C=CC(Cl)(Cl)C(Cl)=C=S | ClC#CSCC=C(Cl)Cl | 57 ± 3 | 166 ± 3
C#CCCC(=S)OCc1cccs1 | C=C=CSC(=C)OCc1cccs1 | 73 ± 4 | 168 ± 4
S=C(COc1ccccc1)OCBr | C=C(OCBr)SC1C=CC=CC1=O | 87 ± 4 | 183 ± 4
CCC(N)=C=C(Cl)C(Br)C=O | CCC(N)(C#CCl)O/C=C\Br | 107 ± 3 | 209 ± 3
CC(=O)COC(=S)CCF | C=C(C)OSC(=O)CCF | 68 ± 3 | 241 ± 9
O=C(O)COC(=S)Cc1ccc(C(F)(F)F)cc1 | C=C(O)OSC(=O)Cc1ccc(C(F)(F)F)cc1 | 122 ± 5 | 244 ± 10
COC(=S)COC(C)=O | C=C(OC)SOC(C)=O | 112 ± 3 | 247 ± 3
C=C[C@]1(C)SC=C[C@@]1(S)Br | CC1=CC[C@@H](C=S)[C@@]1(S)Br | -16 ± 3 | 250 ± 9
N#CCCC(=S)OCC(F)(F)F | C=C=NSC(=C)OCC(F)(F)F | 215 ± 4 | 252 ± 4
COC(=S)CCC(C)=O | C=C(C)OSC(=C)OC | 199 ± 3 | 272 ± 3
O=C(O)CCC(=S)OCBr | C=C(O)OSC(=C)OCBr | 262 ± 3 | 320 ± 3